Calculated barriers for different R in [R]C(Cl)CBr (loss of hydrogen chloride) (electronic energies, gas phase; products apart; closed-shell steps only; lowest routes found)

R = fluoromethyl: FCC(Cl)CBr → Cl.FC/C=C/Br

| R | barrier (kJ/mol) | reaction energy (kJ/mol) |
|---|---|---|
| hydroxy | 216 ± 1 | 93 ± 1 |
| 4-fluorophenyl | 233 ± 3 | 75 ± 3 |
| methoxymethyl | 265 ± 2 | 90 ± 2 |
| fluoromethyl | 272 ± 2 | 86 ± 2 |
| H | 282 ± 1 | 87 ± 1 |